Computed reactions and their energies (electronic energies, gas phase; relative to separate molecules; products apart, ions in contact; from a machine-learned potential)

From C1=C[SiH2]NN=1.N=CC1(S)CC1
  N=CC1(SN2C=C[SiH2]N2)CC1   ΔE = -249 ± 3 kJ/mol  (addition)
  C1=C[SiH2][NH+]=N1.N=CC1([S-])CC1   ΔE = -112 ± 9 kJ/mol  (hydrogen transfer between molecules)

---

From C#CC(C)(C#C)CO
  C#CC(C)=C=C.C=O   ΔE = 65 ± 1 kJ/mol  (loss of formaldehyde)
  C#CC(C)=C=CCO   ΔE = -18 ± 1 kJ/mol  ([1,3] shift of a group)
  C#CC1(C)COC1=C   ΔE = -40 ± 1 kJ/mol
  C#CC=C=C(C)CO   ΔE = -20 ± 1 kJ/mol  ([1,3] shift of a group)
  C#CC(C)C#C.C=O   ΔE = 88 ± 1 kJ/mol  (loss of formaldehyde)

---

From C=NO/C(CC)=N/C
  C#N.CCC(=O)NC   ΔE = -199 ± 2 kJ/mol  (loss of hydrogen cyanide)
  CC=C=NC.CN=O   ΔE = 173 ± 2 kJ/mol

---

From CC1SCN1S
  C/C=[N+](/[S-])CS   ΔE = 9 ± 2 kJ/mol
  C/C=[N+](\S)C[S-]   ΔE = 92 ± 2 kJ/mol  (ring opening)
  C=[N+]([S-])C(C)S   ΔE = 14 ± 2 kJ/mol
  C=[N+](S)C(C)[S-]   ΔE = 114 ± 2 kJ/mol  (ring opening)
  C/C=[N+](/S)C[S-]   ΔE = 108 ± 2 kJ/mol  (ring opening)
  CC1SN1CS   ΔE = 4 ± 2 kJ/mol

---

From C=C(O)C(=C)O.C=C1CC(=S)O1
  OC1=C(O)CC2(CC1)CC(=S)O2   ΔE = -207 ± 4 kJ/mol  ([4+2] cycloaddition)
  C=C1CC(SCC(=O)C(=C)O)O1   ΔE = -92 ± 4 kJ/mol  (addition)
  C=C(O)C(=O)CCC1CC(=S)O1   ΔE = -171 ± 4 kJ/mol  (addition)
  C=C(O)C(=C)OC1(C)CC(=S)O1   ΔE = -105 ± 4 kJ/mol  (addition)

---

From C#CN1CC1=C.CS/C(S)=C\Cl
  C#CN1C[C@@]1(C)[C@@H](Cl)C(=S)SC   ΔE = -203 ± 4 kJ/mol  (addition)